Calculated reaction energies (electronic energies, gas phase; relative to separate molecules; products apart, ions in contact; closed-shell steps only; machine-learned potential, ±3 kJ/mol)

# COB1CC=CC(C)(Cl)O1

| product | reaction energy (kJ/mol) |
|---|---|
| CO[B-]1(Cl)CC=CC(C)=[O+]1 | +25 |
| COB1C=CC=C(C)O1.Cl | +28 |
| C=C1C=CCB(OC)O1.Cl | +65 |
| C=C(Cl)/C=C\CB(O)OC | +61 |

# C=C(NC)NN.OC#CS

| product | reaction energy (kJ/mol) |
|---|---|
| CN/C(C)=[NH+]\N.OC#C[S-] | -79 |
| C=C(NC)N[NH2+]/C(O)=[C-]\S | +42 |
| CNC(CC(S)=C=O)NN | -195 |

# N#[N+]c1ccccc1

| product | reaction energy (kJ/mol) |
|---|---|
| C1=CC=C[CH+]C=1.N#N | +129 |